Loss of acetylene, calculated barrier and reaction energy (gas phase, electronic energies; products apart; closed-shell steps only; ±0.6 kcal/mol)

barrier, reaction energy in kcal/mol
C#CC(C=C)(N=O)C(=C)O[SiH3] → C#C.C=C=C(N=O)C(=C)O[SiH3]: 67.0, 33.9
C=CS[C@@H](C)[C@@H](C)C=N → C#C.C[C@H](S)[C@@H](C)C=N: 89.2, 37.6
C=CC/C=C/CS → C#C.C=CCCS: 73.2, 39.2
C=CC(C)C#CS → C#C.CC=C=CS: 69.7, 37.8
C=CS/C(C=O)=N\C → C#C.CNC(=S)C=O: 67.6, 20.9